Loss of methane: 13 computed examples (gas phase, no zero-point energy; products apart; closed-shell steps only; machine-learned potential)

barrier, reaction energy in kcal/mol
C[NH2+][BH-](C)C>>C.CBNC  45 ± 1  -11 ± 1
C=CCCO/C(O[BH2-]C)=[O+]/C>>C.C=CCCOC(=O)OBC  50 ± 1  -42 ± 1
C/C=C/N/C(=C\SC)CF>>C.C/C=C/N=C(/C=S)CF  61 ± 1  +17 ± 1
CC(C)=C(C)[SiH](C)O>>C.C=C(C)/C(C)=[SiH]/O  79 ± 1  +48 ± 1
CC#CC1=CCCC1C>>C.CC#CC1=CCC=C1  80 ± 1  +17 ± 1
C=CC(=C(N)N)C(C)O>>C.C=CC(C=O)=C(N)N  80 ± 1  0 ± 1
C=C(C)O/C(C)=C(\C)CC>>C.C=C(C)OC(=C)C(=C)C  81 ± 2  +20 ± 1
CC/C=C(\C)C(F)OC>>C.C=CC(=C)C(F)OC  81 ± 2  +21 ± 1
CO[SiH]1CNCN=C1N>>C.NC1=NC[NH+]2C[Si]12[O-]  86 ± 1  +7 ± 1
B[C@H]1CCC([C@H](C)O)=CO1>>BC1CCC(C=O)=CO1.C  87 ± 1  +4 ± 1
C/C=C(/C#N)C(C)F>>C.C=C/C(C#N)=C\F  88 ± 1  +22 ± 1
CC(C)C(C)(N)ON>>C.CC(C)C(=N)ON  95 ± 1  +9 ± 1
CCCC(=O)C1(C)CN1>>C.CCCC(=O)C1=NC1  106 ± 1  +33 ± 1